Lowest calculated barriers found (electronic energies, gas phase; relative to separate molecules; products apart, ions in contact; ±0.03 eV)

COC#CS.O=C(F)/C=C\F

| product | reaction energy (eV) | barrier (eV) |
|---|---|---|
| COC(=C=S)C(F)CC(=O)F | -1.87 | 0.87 |
| COC(=C=S)C(CF)C(=O)F | -1.79 | 0.99 |
| COC(=C=S)C(O)(F)/C=C\F | -0.81 | 1.00 |
| COC1=C(S)C(F)C=C(F)O1 | -2.03 | 1.16 |
| COC#CSC(=O)/C=C\F.F | -0.11 | 1.88 |
| CO/C(=C\S)OC(F)=C=CF | 0.10 | 2.06 |
| COC(F)(/C=C\F)C(S)=C=O | -1.50 | 2.71 |


C=C(C)/C(N)=C(/O)CF

| product | reaction energy (eV) | barrier (eV) |
|---|---|---|
| CC(C)=C(N)/C(O)=C/F | 0.07 | 1.60 |
| C=C(C)C(=[NH2+])C(=C)O.[F-] | 1.92 | 1.99 |
| C=C(C)C(=N)C(=C)O.F | 0.35 | 2.31 |
| C=C(C)C(N)=C=CF.O | 1.28 | 3.95 |


C[C@@]1([SiH3])NB[C@H]1O

| product | reaction energy (eV) | barrier (eV) |
|---|---|---|
| B=N.C/C([SiH3])=C\O | 0.45 | 1.47 |
| CC(=[SiH2])N[BH2-]C=[OH+] | 1.93 | 3.14 |
| CC([SiH3])NBC=O | -0.55 | 3.27 |


CNOC(C=N)SC

| product | reaction energy (eV) | barrier (eV) |
|---|---|---|
| CN=O.CS/C=C/N | 0.75 | 1.60 |
| C=S.CNO/C=C\N | 1.18 | 1.63 |
| C=N.CSC(O)C=N | -0.75 | 2.46 |
| CNO/C(=C/N)SC | -0.08 | 2.87 |
| CNOC.N=CC=S | 0.99 | 3.21 |